Loss of ammonia, calculated (electronic energies, gas phase; products apart; closed-shell steps only; ±0.7 kcal/mol)

barrier, reaction energy in kcal/mol
CC(C)(/C=C/CO)C(N)O>>CC(C)(C=O)/C=C/CO.N  41.3  11.1
CC1(N)C=CCP1>>CC1=PCC=C1.N  46.9  4.2
C=C(CCN)COCC>>C=CC(=C)COCC.N  64.9  11.0
C/C(=C/CC(C)C)CCN>>C=C/C(C)=C\CC(C)C.N  67.6  11.5
C[C@]1(F)[C@H](Cl)CC[C@@]1(C)N>>C=C1CC[C@@H](Cl)[C@]1(C)F.N  74.0  17.8
CC=C=C(O)C(C)(N)CC>>CC=C=C(O)/C(C)=C/C.N  79.5  17.0